Calculated relative energies of isomers, kJ/mol (gas phase, no zero-point energy; best shapes found; ±2 kJ/mol)

isomer,energy
CC1C=C(C(N)=S)C1,0
C=C(/C=C/C)C(=N)S,15
CC1C=C(C(=N)S)C1,45
C[C@H]1C[C@]2(C1)SC2=N,56
CC1=C/C(=C(\N)S)C1,64
N/C(S)=C1\C[C@@H]2C[C@H]12,109

isomer,energy
CCC1CCOCN1,0
C=NC(CC)CCO,50
CCC1CCON1C,149
C=[NH+][C-](CC)CCO,173